Isomers by computed energy, kJ/mol (electronic energies, gas phase; best shapes found; machine-learned potential, ±2 kJ/mol)

CSC(C)(N)C=N  0
C=C(N)C(N)SC  7
C=C(N)C([S-])[NH2+]C  83
C=C([NH3+])[C-](N)SC  223

C[C@H]1C[C@@H](Br)CS1  0
C[C@H]1CC[C@@H](Br)S1  1
C/C=C\CC(S)Br  87
C=CCCC(S)Br  96